Calculated reaction path (electronic energies, gas phase; machine-learned potential, ±0.5 kcal/mol)

CSC(=O)CC=N → C#N.C=C(O)SC (loss of hydrogen cyanide)

Start (Å)
C -2.432 -0.882 0.796
S -1.601 -0.133 -0.610
C -0.098 0.334 0.181
O 0.134 0.109 1.347
C 0.887 1.009 -0.737
C 2.181 0.227 -0.888
N 2.695 -0.596 -0.072
H -2.558 -0.147 1.583
H -1.851 -1.720 1.168
H -3.401 -1.222 0.441
H 0.447 1.179 -1.720
H 1.124 1.986 -0.309
H 2.722 0.429 -1.811
H 2.109 -0.692 0.760

Saddle point (Å), 43.3 kcal/mol above the start
C -2.122 -1.110 0.683
S -1.669 0.060 -0.608
C -0.159 0.670 0.035
O 0.214 0.317 1.223
C 0.730 1.333 -0.799
C 2.149 -0.105 -0.719
N 2.289 -0.650 0.333
H -2.231 -0.597 1.633
H -1.378 -1.894 0.766
H -3.075 -1.533 0.376
H 0.435 1.531 -1.821
H 1.399 2.047 -0.339
H 2.563 -0.042 -1.711
H 1.214 -0.148 1.076

Product (Å), +22.1 kcal/mol from the start
C -2.650 -0.973 0.209
S -2.284 0.702 -0.354
C -0.530 0.694 -0.232
O -0.070 0.069 0.877
C 0.226 1.317 -1.144
C 4.008 -0.422 0.659
N 2.891 -0.185 0.804
H -2.319 -1.111 1.235
H -2.181 -1.709 -0.441
H -3.733 -1.073 0.152
H -0.235 1.744 -2.019
H 1.292 1.417 -1.003
H 5.048 -0.643 0.537
H 0.899 0.054 0.847

Bond lengths, start to saddle to product (Å; atoms in order): C5-C6 1.52, 2.02, 4.54; N7-H14 1.02, 1.40, 2.01; O4-H14 2.21, 1.11, 0.97